Computed reactions and their energies (gas phase, electronic energies; products apart; closed-shell steps only)

Reactions of N#CC(Cc1ccc(N)cc1)B(O)O

| product | reaction energy (eV) | kind |
|---|---|---|
| N#C[C@@H]1C[C@@]2(C=CC(N)=CC2)OB1O | 1.26 ± 0.04 |  |
| N=C=C(Cc1ccc(N)cc1)B(O)O | 0.93 ± 0.04 |  |

Reactions of N#CC(CO)CCl

| product | reaction energy (eV) | kind |
|---|---|---|
| C=O.N=C=CCCl | 1.97 ± 0.02 | loss of formaldehyde |
| C=C(C#N)CCl.O | 0.53 ± 0.02 | loss of water |
| C=C(C#N)CO.Cl | 0.75 ± 0.02 | loss of hydrogen chloride |
| C=CC#N.OCCl | 0.98 ± 0.02 |  |
| N=C1OCC1CCl | 0.55 ± 0.02 |  |
| N#CC(Cl)CCO | 0.13 ± 0.02 |  |
| N#CCC(Cl)CO | -0.07 ± 0.02 |  |
| C=O.N#CCCCl | 0.85 ± 0.02 | loss of formaldehyde |

Reactions of N#CCCOc1ccccc1

| product | reaction energy (eV) | kind |
|---|---|---|
| C=CC#N.Oc1ccccc1 | 0.66 ± 0.03 |  |
| N=C=CCOc1ccccc1 | 1.16 ± 0.03 |  |
| N#C[C@@H]1COC2=CCC=C[C@@H]21 | 0.81 ± 0.03 |  |
| C#N.C=COc1ccccc1 | 1.26 ± 0.03 | loss of hydrogen cyanide |

Reactions of N#C[C@@H](C[C@H]1CO1)c1ccc(Cl)cc1

| product | reaction energy (eV) | kind |
|---|---|---|
| N#CC(CCC=O)c1ccc(Cl)cc1 | -0.88 ± 0.04 |  |
| N#CC(/C=C/CO)c1ccc(Cl)cc1 | -0.37 ± 0.04 |  |
| CC(=O)CC(C#N)c1ccc(Cl)cc1 | -1.24 ± 0.04 |  |
| N#CC(/C=C\CO)c1ccc(Cl)cc1 | -0.30 ± 0.04 |  |

Reactions of N#CC(C#N)CCC(=O)O

| product | reaction energy (eV) | kind |
|---|---|---|
| N#CC1=C=NC(O)(O)CC1 | 2.37 ± 0.03 |  |
| N#CC(C#N)CC=C(O)O | 1.09 ± 0.03 | [1,3] hydrogen shift |
| N#CC(C#N)CC=C=O.O | 1.73 ± 0.03 | loss of water |
| CCC(C#N)C#N.O=C=O | -0.20 ± 0.03 | loss of carbon dioxide |
| N#C[C@@H]1[C]N[C@H](C(=O)O)C1 | 1.56 ± 0.03 |  |
| N#CC1(CCC(=O)O)C=N1 | 1.65 ± 0.03 |  |
| N#CC1CCC(=O)N=C1O | 0.00 ± 0.03 |  |

Reactions of N#CC(S)CCCO

| product | reaction energy (eV) | kind |
|---|---|---|
| N=C1SC1CCCO | 0.71 ± 0.02 |  |
| C=CCO.N=C=CS | 2.17 ± 0.02 |  |
| C=CCC(S)C#N.O | 0.55 ± 0.02 | loss of water |
| CCCO.N#CC=S | 1.18 ± 0.02 |  |
| N=C1[C@@H](O)CC[C@@H]1S | -0.22 ± 0.02 |  |
| C=O.CCC(S)C#N | 0.79 ± 0.02 | loss of formaldehyde |

Reactions of CC(=O)CC(C)C#N

| product | reaction energy (eV) | kind |
|---|---|---|
| C=C(C)O.C=CC#N | 1.57 ± 0.02 |  |
| C=C(O)CC(C)C#N | 0.48 ± 0.02 | [1,3] hydrogen shift |
| C=C1CC(C)C(=N)O1 | 0.38 ± 0.02 |  |
| CC1=C=NC(C)(O)C1 | 3.28 ± 0.09 |  |
| CC(=O)CC(C)=C=N | 1.16 ± 0.02 |  |
| CC(=O)[C@@H]1C(=N)[C@@H]1C | 1.67 ± 0.02 |  |

Reactions of N#CC(C=O)Cc1ccccc1

| product | reaction energy (eV) | kind |
|---|---|---|
| N#C/C(=C\O)Cc1ccccc1 | 0.00 ± 0.04 | [1,3] hydrogen shift |
| N#CC1=CO[C@@H]2C=CC=C[C@H]2C1 | 0.99 ± 0.04 |  |
| N=C=C(C=O)Cc1ccccc1 | 0.70 ± 0.04 |  |
| C#N.O=C/C=C/c1ccccc1 | 0.88 ± 0.04 | loss of hydrogen cyanide |

Reactions of CP(C)CCC#N

| product | reaction energy (eV) | kind |
|---|---|---|
| CP(C)CC=C=N | 1.13 ± 0.02 |  |
| C#N.C=CP(C)C | 1.34 ± 0.02 | loss of hydrogen cyanide |

Reactions of COC(C#N)Cc1ccc(C(F)(F)F)cc1

| product | reaction energy (eV) | kind |
|---|---|---|
| C=O.N=C=CCc1ccc(C(F)(F)F)cc1 | 1.51 ± 0.05 | loss of formaldehyde |
| C=C1C=CC(C(F)(F)F)=CC1N=C=COC | 2.89 ± 0.05 | [3,3] sigmatropic shift |

Reactions of C#CCC(C#N)Cc1ccncc1

| product | reaction energy (eV) | kind |
|---|---|---|
| N#C[C@@H]1C=C=C[C@@H]2C=NC=C[C@H]2C1 | 1.35 ± 0.04 |  |
| C=C1CC1(C#N)Cc1ccncc1 | 0.18 ± 0.04 |  |
| C#CC[C@@H]1CC2=C[C@H]3N=C[C@@H]2C1=N3 | 3.41 ± 0.04 |  |

Reactions of N#CC(CS)C(F)F

| product | reaction energy (eV) | kind |
|---|---|---|
| C=S.N=C=CC(F)F | 2.23 ± 0.02 |  |
| FC(F)C1[C]NSC1 | 1.70 ± 0.02 |  |
| N=C1SCC1C(F)F | 0.31 ± 0.02 |  |
| F.N#C/C(=C/F)CS | 0.80 ± 0.02 | loss of hydrogen fluoride |
| F.N#C/C(=C\F)CS | 0.85 ± 0.02 | loss of hydrogen fluoride |
| C=S.N#CCC(F)F | 1.15 ± 0.02 |  |
| N#CC(S)CC(F)F | 0.06 ± 0.02 |  |